[R]C=O with borohydride: calculated barriers for 6 substituents R (gas phase, electronic energies; relative to the pair in contact; products in contact; closed-shell steps only; lowest routes found)

R = bromo: O=CBr.[BH4-] → BO[CH-]Br.[H][H]

R,barrier / kcal/mol,reaction energy / kcal/mol
formyl,51 ± 2,-11 ± 1
cyano,56 ± 2,-1 ± 1
silyl,68 ± 2,11 ± 1
bromo,70 ± 2,25 ± 1
trimethylsilyl,72 ± 2,15 ± 1
methylthio,75 ± 2,27 ± 1